Partners for CC(=O)CCC(=O)Cl: lowest computed barriers found (gas phase, no zero-point energy; relative to separate molecules; products apart, ions in contact; machine-learned potential, ±0.7 kcal/mol)

| partner | products | barrier (kcal/mol) | reaction energy (kcal/mol) |
|---|---|---|---|
| ethanol | CCOC(=O)CCC(C)=O.Cl | 17.1 | -12.3 |
| hydrogen cyanide | C=C(CCC(=O)Cl)OC=N | 41.1 | 5.8 |
| trimethylamine | CC(=O)C/C=C(\[O-])Cl.C[NH+](C)C | 40.2 | 11.8 |
| vinyl alcohol | CC(O)(CC=O)CCC(=O)Cl | 18.8 | -19.3 |
| hydrogen chloride | CC(O)(Cl)CCC(=O)Cl | 25.7 | -7.0 |
| methylborane | CBOC(Cl)CCC(C)=O | 5.5 | -47.3 |
| phosphine | CC(=O)CCC(=O)[PH3]Cl | 22.8 | 11.5 |
| formaldehyde oxide | CC1(CCC(=O)Cl)OCOO1 | -7.5 | -52.2 |
| hydrazine | CC(=O)CCC(O)(Cl)NN | 28.6 | -12.9 |
| 1,3-butadiene | C=CCCOC(=C)CCC(=O)Cl | 46.3 | -0.4 |
| phosphaethene | CPO/C(C)=C\CC(=O)Cl | 24.1 | -22.0 |
| ammonia | CC(=O)CCC(N)=O.Cl | 15.1 | -10.2 |
| imidazole | CC(=O)CC[C@@]1(Cl)O[C@H]2N=C[C@@H]1N2 | 30.6 | 18.5 |
| formonitrile oxide | CC1(CCC(=O)Cl)OC=NO1 | 15.3 | -34.6 |
| hydrogen sulfide | CC(=O)CCC(=O)S.Cl | 27.4 | -2.5 |